Lowest calculated barriers found (gas phase, no zero-point energy; products apart; from a machine-learned potential, ±2 kJ/mol)

product, reaction energy, barrier (kJ/mol)

CC#CCOC(C)=N
C=C=C(C)NC(C)=O	-62	143
C=C=C=C.CC(=N)O	97	330
CC#CC=O.C[C]N	235	354
C.CC#CCOC#N	109	449